Hydrogen shift, carried by another molecule, calculated (electronic energies, gas phase; relative to separate molecules; closed-shell steps only; machine-learned potential)

barrier in kcal/mol
C=CN(C)C.SC1=CCP1 → C=CN(C)C.SC1=PCC1: 45.1 ± 2.1
N=C1CC(F)O1.N=C1CCNN1 → N=C1CCNN1.NC1=CC(F)O1: 39.9 ± 0.9
CCC(=N)CS.O/C(S)=C(\F)Cl → CCC(=N)CS.O=C(S)C(F)Cl: 15.5 ± 0.9
C#CNCC=C.C=CC(F)C=S → C#CNCC=C.C=C/C(F)=C/S: 24.1 ± 0.8
C#[N+][O-].O=CCC(=O)O → O=CCC(=O)O.[C-]#[N+]O: 44.3 ± 0.6
CC1OCO1.CN(C)NC#N → CC1OCO1.CN(C)N=C=N: 45.4 ± 0.8
C#[N+][O-].CC(=O)P(C)C → CC(=O)P(C)C.[C-]#[N+]O: 36.9 ± 0.7
C=COC.CC(=O)CCO → C/C(O)=C\CO.C=COC: 75.8 ± 0.4
C=CO.NCC=O → CC=O.NCC=O: 24.8 ± 0.5
C#CCC(C)=O.NN → C#C/C=C(\C)O.NN: 24.0 ± 0.6
C#[N+][O-].NCC=O → NCC=O.[C-]#[N+]O: 40.8 ± 0.5
C#[N+][O-].CC(=O)CCl → CC(=O)CCl.[C-]#[N+]O: 39.8 ± 0.6